Computed reactions, easiest found (gas phase, electronic energies; relative to separate molecules; closed-shell steps only; ±0.04 eV)

C[C@H]1SS[C@@H]1S.O=C1CC2NP12

| product | barrier (eV) | reaction energy (eV) | kind |
|---|---|---|---|
| C[C@H]1SS[C@@H]1SC(=O)P1N[C@@H]1C | 2.49 | -1.17 |  |